Lowest calculated barriers found (gas phase, electronic energies; ±3 kJ/mol)

N=C=C(CF)C1=CON1
→ N=C=C(CF)C(=N)C=O: activation energy 77 kJ/mol; reaction energy -263 kJ/mol
→ N#C/C(CF)=C1\CON1: activation energy 153 kJ/mol; reaction energy -107 kJ/mol
→ N=C=C(CF)C1[C]ON1: activation energy 256 kJ/mol; reaction energy 162 kJ/mol